Computed barriers and reaction energies (gas phase, no zero-point energy; relative to separate molecules; products apart, ions in contact; closed-shell steps only)

reactant: BrCC(=[O:1])[OH:2].CO[CH:4]=[CH2:3]
product: CO[CH:4]([O:1]C(CBr)=[O:2])[CH3:3]
bonds: broken O2–H5; formed O1–C4, H5–C3
barrier: 20.1 ± 0.6 kcal/mol
reaction energy: -20.6 ± 0.6 kcal/mol

reactant: CO[CH:4]=[CH2:3].OC([CH2:1]Br)=[O:2]
product: CO[CH:4]([O:2]/C(O)=[CH:1]\Br)[CH3:3]
bonds: broken C1–H5; formed O2–C4, H5–C3
barrier: 40.5 ± 0.6 kcal/mol
reaction energy: 6.7 ± 0.6 kcal/mol

reactant: BrCC(=[O:1])[OH:2].CO[CH:4]=[CH2:3]
product: CO[CH2:4][CH2:3][O:1]C(CBr)=[O:2]
bonds: broken O2–H5; formed O1–C3, H5–C4
barrier: 47.0 ± 0.6 kcal/mol
reaction energy: -10.4 ± 0.6 kcal/mol

reactant: CO[CH:4]=[CH2:3].OC([CH2:1]Br)=[O:2]
product: CO[CH2:4][CH2:3][O:2]/C(O)=[CH:1]\Br
bonds: broken C1–H5; formed O2–C3, H5–C4
barrier: 56.8 ± 0.6 kcal/mol
reaction energy: 12.7 ± 0.6 kcal/mol

reactant: CO[CH:4]=[CH2:3].O=[C:1](CBr)[OH:2]
product: CO[CH:4]([C:1](=O)CBr)[CH2:3][OH:2]
bonds: broken C1–O2; formed C1–C4, O2–C3
barrier: 65.9 ± 0.6 kcal/mol
reaction energy: -1.9 ± 0.6 kcal/mol

reactant: CO[CH:4]=[CH2:3].[CH3:1][Br:2]
product: CO[CH:4]([Br:2])[CH2:3][CH3:1]
bonds: broken C1–Br2; formed C1–C3, Br2–C4
barrier: 63.2 ± 0.5 kcal/mol
reaction energy: -26.5 ± 0.4 kcal/mol

reactant: Br[CH3:1].CO[CH:3]=[CH2:2]
product: CO[CH:3]([CH2:1]Br)[CH3:2]
bonds: broken C1–H4; formed C1–C3, H4–C2
barrier: 83.0 ± 0.4 kcal/mol
reaction energy: -22.7 ± 0.4 kcal/mol

reactant: Br[CH3:1].C=[CH:2][O:3]C
product: C=[CH:2][CH2:1]Br.C[OH:3]
bonds: broken C1–H4, C2–O3; formed C1–C2, H4–O3
barrier: 91.8 ± 0.4 kcal/mol
reaction energy: -3.4 ± 0.4 kcal/mol

reactant: Br[CH3:1].C[O:3]C=[CH2:2]
product: C[OH+:3][CH-][CH2:2][CH2:1]Br
bonds: broken C1–H4; formed C1–C2, H4–O3
barrier: 92.5 ± 0.4 kcal/mol
reaction energy: 60.4 ± 0.4 kcal/mol

reactant: C=[CH:1]CCBr.C[BH2:2]
product: C=[C:1](CCBr)[BH:2]C.[H:3][H:4]
bonds: broken C1–H3, B2–H4; formed C1–B2, H3–H4
barrier: 17.7 ± 0.5 kcal/mol
reaction energy: -2.5 ± 0.5 kcal/mol

reactant: BrCCC=[CH2:1].C[BH2:2]
product: C[BH:2]/[CH:1]=C/CCBr.[H:3][H:4]
bonds: broken C1–H3, B2–H4; formed C1–B2, H3–H4
barrier: 18.8 ± 0.5 kcal/mol
reaction energy: -3.8 ± 0.5 kcal/mol

reactant: C=C[CH2:1]CBr.C[BH2:2]
product: C=C[CH:1](CBr)[BH:2]C.[H:3][H:4]
bonds: broken C1–H3, B2–H4; formed C1–B2, H3–H4
barrier: 23.7 ± 0.5 kcal/mol
reaction energy: 1.5 ± 0.5 kcal/mol

reactant: C=C[CH2:1]CBr.[CH3:2][BH2:3]
product: C=C[CH:1](CBr)[BH2:3].[CH4:2]
bonds: broken C1–H4, C2–B3; formed C1–B3, H4–C2
barrier: 30.1 ± 0.5 kcal/mol
reaction energy: -4.2 ± 0.5 kcal/mol

reactant: BrC[c:1]1cc[cH:2][s:3]1.C[BH2:4]
product: C[BH-:4]1[CH:2]2C=C[CH:1](CBr)[S+:3]21
bonds: broken B4–H5; formed C1–H5, C2–B4, S3–B4
barrier: 33.9 ± 0.6 kcal/mol
reaction energy: -20.9 ± 0.6 kcal/mol

reactant: BrC[c:1]1cc[cH:2][s:3]1.[CH3:4][BH2:5]
product: BrC[C:1]12C=C[CH2:2][S+:3]1[BH2-:5][CH2:4]2
bonds: broken C4–H6; formed C1–C4, C2–H6, S3–B5
barrier: 52.9 ± 0.7 kcal/mol
reaction energy: -8.7 ± 0.6 kcal/mol

reactant: BrC[c:1]1scc[cH:2]1.C[BH2:3]
product: C[BH:3][C:1]1(CBr)SC=C[CH2:2]1
bonds: broken B3–H4; formed C1–B3, C2–H4
barrier: 67.5 ± 0.7 kcal/mol
reaction energy: -12.7 ± 0.6 kcal/mol

reactant: C[BH2:2].FC[CH2:1]Br
product: C[BH:2][CH:1](Br)CF.[H:3][H:4]
bonds: broken C1–H3, B2–H4; formed C1–B2, H3–H4
barrier: 24.4 ± 0.4 kcal/mol
reaction energy: -0.5 ± 0.4 kcal/mol

reactant: F[CH2:1]CBr.[CH3:2][BH2:3]
product: F[CH:1](CBr)[BH2:3].[CH4:2]
bonds: broken C1–H4, C2–B3; formed C1–B3, H4–C2
barrier: 32.7 ± 0.4 kcal/mol
reaction energy: 0.2 ± 0.4 kcal/mol

reactant: BrC[CH2:1][F:2].C[BH2:3]
product: BrC[CH3:1].C[BH:3][F:2]
bonds: broken C1–F2, B3–H4; formed C1–H4, F2–B3
barrier: 46.0 ± 0.5 kcal/mol
reaction energy: -58.0 ± 0.4 kcal/mol

reactant: C[BH2:3].N[c:2]1cc[c:1](CBr)cc1
product: C[BH:3][C@:1]1(CBr)C=C[C@@H:2](N)C=C1
bonds: broken B3–H4; formed C1–B3, C2–H4
barrier: 31.1 ± 0.8 kcal/mol
reaction energy: 5.9 ± 0.8 kcal/mol

reactant: C[BH2:3].Nc1c[cH:2]c(CBr)c[cH:1]1
product: C[BH:3][CH:1]1C=C(CBr)[CH2:2]C=C1N
bonds: broken B3–H4; formed C1–B3, C2–H4
barrier: 34.5 ± 0.8 kcal/mol
reaction energy: -2.0 ± 0.8 kcal/mol

reactant: C[BH2:3].Nc1c[cH:1]c(CBr)c[cH:2]1
product: C[BH:3][CH:1]1C=C(N)[CH2:2]C=C1CBr
bonds: broken B3–H4; formed C1–B3, C2–H4
barrier: 41.1 ± 0.8 kcal/mol
reaction energy: -4.2 ± 0.8 kcal/mol

reactant: C[P:3](C)(C)=[CH2:2].FC[CH2:1]Br
product: C[P:3](C)(C)([CH:1](Br)CF)[CH3:2]
bonds: broken C1–H4; formed C1–P3, H4–C2
barrier: 21.6 ± 0.6 kcal/mol
reaction energy: 0.4 ± 0.7 kcal/mol

reactant: BrC[CH2:1][F:2].C[P:4](C)(C)=[CH2:3]
product: C[P:4](C)(C)([F:2])[CH2:3][CH2:1]CBr
bonds: broken C1–F2; formed C1–C3, F2–P4
barrier: 51.8 ± 0.7 kcal/mol
reaction energy: -47.5 ± 0.6 kcal/mol

reactant: C[P:3](C)(C)=[CH2:2].F[CH2:1]CBr
product: C[P:3](C)C.F[CH:1](CBr)[CH3:2]
bonds: broken C1–H4, C2–P3; formed C1–C2, H4–C2
barrier: 57.7 ± 0.7 kcal/mol
reaction energy: -31.1 ± 0.6 kcal/mol

reactant: BrC[CH2:1][F:2].C=P(C)(C)[CH3:3]
product: C=P(C)(C)[CH2:3][CH2:1]CBr.[FH:2]
bonds: broken C1–F2, C3–H4; formed C1–C3, F2–H4
barrier: 87.4 ± 0.6 kcal/mol
reaction energy: -11.3 ± 0.6 kcal/mol

reactant: BrCCC([CH3:1])=[O:2].C[P:4](C)(C)=[CH2:3]
product: C[P:4](C)(C)([O:2]C(CCBr)=[CH2:1])[CH3:3]
bonds: broken C1–H5; formed O2–P4, H5–C3
barrier: 9.7 ± 0.8 kcal/mol
reaction energy: -15.1 ± 0.8 kcal/mol

reactant: C[P:4](C)(C)=[CH2:3].O[C:1](CBr)=[O:2]
product: C[P:4]1(C)(C)[O:2][C:1](O)(CBr)[CH2:3]1
bonds: formed C1–C3, O2–P4
barrier: -1.4 ± 0.7 kcal/mol
reaction energy: -22.6 ± 0.7 kcal/mol

reactant: C[P:3](C)(C)=[CH2:2].[SiH3][CH2:1]Br
product: C[P:3](C)(C)([CH:1]([SiH3])Br)[CH3:2]
bonds: broken C1–H4; formed C1–P3, H4–C2
barrier: 17.7 ± 0.6 kcal/mol
reaction energy: -2.1 ± 0.6 kcal/mol

reactant: BrC[SiH3:1].CP(C)(C)=[CH2:2]
product: CP(C)(C)=[CH:2][SiH2:1]CBr.[H:3][H:4]
bonds: broken Si1–H3, C2–H4; formed Si1–C2, H3–H4
barrier: 37.2 ± 0.6 kcal/mol
reaction energy: -12.8 ± 0.6 kcal/mol

reactant: F[CH2:1][Br:2].O=[N+]([O-])[OH:3]
product: O=[N+]([O-])[O:3][CH2:1]F.[BrH:2]
bonds: broken C1–Br2, O3–H4; formed C1–O3, Br2–H4
barrier: 57.4 ± 0.5 kcal/mol
reaction energy: -1.1 ± 0.6 kcal/mol

reactant: F[CH2:1]Br.O[N+](=[O:2])[O-:3]
product: ON([O:2][CH:1](F)Br)[OH:3]
bonds: broken C1–H4; formed C1–O2, H4–O3
barrier: 63.2 ± 2.1 kcal/mol
reaction energy: -0.1 ± 0.5 kcal/mol

reactant: F[CH2:1][Br:2].O=[N+](O)[O-:3]
product: O=[N+](O)[O:3][CH2:1]F.[Br-:2]
bonds: broken C1–Br2; formed C1–O3
barrier: 64.0 ± 2.1 kcal/mol
reaction energy: 46.9 ± 2.1 kcal/mol

reactant: O=[N+]([OH:3])[O-:4].[CH3:1][Br:2]
product: [BrH:2].[O-][N+](=[O:3])[O:4][CH3:1]
bonds: broken C1–Br2, O3–H5; formed C1–O4, Br2–H5
barrier: 62.9 ± 0.5 kcal/mol
reaction energy: 4.6 ± 0.5 kcal/mol